Retro-[4+2] cycloaddition, calculated (electronic energies, gas phase; products apart; closed-shell steps only)

reaction energy in kJ/mol
FC1CCC(S)=C=N1 → C=C.F/C=N/C#CS: 104 ± 2
CC(C)c1cc(=O)cco1 → C#C.CC(C)C(=O)C=C=O: 239 ± 2
O=c1ccoc([SiH3])c1 → C#C.O=C=CC(=O)[SiH3]: 258 ± 2
N#Cc1cc(=O)cco1 → C#CC#N.O=C=CC=O: 224 ± 3
CC1=CNCCC1Br → C/C(C=N)=C/Br.C=C: 177 ± 2
O=C=C1[C@H](F)[C@@H]2N=N[C@H]12 → C1=NN=C1.O=C=C=CF: 215 ± 3
O=c1ccoc(CF)c1 → C#C.O=C=CC(=O)CF: 227 ± 3
C=CCc1cc(=O)cco1 → C#CCC=C.O=C=CC=O: 246 ± 2
CS(=O)c1cc(=O)cco1 → C#C.CS(=O)C(=O)C=C=O: 210 ± 3
O=c1ccoc(Cl)c1 → C#CCl.O=C=CC=O: 262 ± 2
CC1=CCC(=O)PC1CN → C=C/C(C)=C/CN.O=C=P: 135 ± 3
O=c1ccocc1 → C#C.O=C=CC=O: 243 ± 1
O=c1ccoc(-c2ccncc2)c1 → C#Cc1ccncc1.O=C=CC=O: 241 ± 4
C[Si](C)(C)c1cc(=O)cco1 → C#C.C[Si](C)(C)C(=O)C=C=O: 259 ± 3
O=c1ccoc(OC(F)(F)F)c1 → C#COC(F)(F)F.O=C=CC=O: 291 ± 4
O=c1ccoc(OC(F)(F)F)c1 → C#C.O=C=CC(=O)OC(F)(F)F: 178 ± 4
CCc1cc(=O)cco1 → C#CCC.O=C=CC=O: 248 ± 2
C=CCc1cc(=O)cco1 → C#C.C=CCC(=O)C=C=O: 239 ± 2
O=NC1C2=C1CNCC2 → C=C1C(=C)C1N=O.C=N: 99 ± 3
C=Cc1cc(=O)cco1 → C#C.C=CC(=O)C=C=O: 244 ± 2
CCc1cc(=O)cco1 → C#C.CCC(=O)C=C=O: 237 ± 2
CC1(C)SCC=C=C1F → C=CC#CF.CC(C)=S: 142 ± 3
O=c1ccoc(Br)c1 → C#CBr.O=C=CC=O: 258 ± 2